Lowest calculated barriers found (gas phase, electronic energies; relative to separate molecules)

**C#CC1(C)SS1.CC/C(Cl)=C\F**

| product | barrier (kcal/mol) | reaction energy (kcal/mol) |
|---|---|---|
| C=C(C(F)/C(Cl)=C/C)C1(C)SS1 | 32.8 ± 0.8 | -42.2 ± 0.8 |
| CC[C@@]1(Cl)C=C=C(C)SS[C@H]1F | 36.8 ± 0.9 | -34.9 ± 0.8 |
| CC[C@@]1(Cl)S[C@@]2(C)SC2=C[C@H]1F | 47.7 ± 2.2 | -39.1 ± 0.8 |